Isomers by computed energy, kJ/mol (electronic energies, gas phase; best shapes found; ±2 kJ/mol)

isomer,energy
C/C(N)=N/C(O)C=P,0
CC(=N)/N=C\C(O)P,33
C/C(N)=N/[C@H]1O[C@H]1P,50
C=C(N)N[C@H]1O[C@H]1P,109

isomer,energy
C=C=CC(C)O[SiH3],0
C/C=C/CC(=O)[SiH3],19
C[C@H]1O[C@]2([SiH3])C[C@H]12,123
C[C@@H](O)[C@H]1CC1=[SiH2],164

isomer,energy
C=CC(C)NBC,0
BNC(C=C)CC,46
BNCC(C)C=C,47
C[BH2-]/[NH+]=C/C=C\C,125
C=CC(C)[NH+]1[BH2-]C1,166
C=CC1C[NH+]1[BH2-]C,208
C=CC([BH2-]C)[NH+]=C,305

isomer,energy
C/N=C(\CF)C(O)CCl,0
CN(C)C(Cl)(C=O)CF,13
CN1C[C@H](O)[C@@]1(Cl)CF,21

isomer,energy
C[C@H](O)[C@@]1(C)CC=N[C@H]1O,0
C[C@@H](C/C=N\C=O)[C@H](C)O,42
C[C@H](O)[C@](C)(C=O)CC=N,49

isomer,energy
NSC1=COCC1Br,0
NSC1=COC(Br)C1,2
C/C(Br)=C(\C=O)SN,6
C=C(Br)C(C=O)SN,33
NS[C@]1(C=O)C[C@H]1Br,44